Hydrogen shift: 6 computed examples (gas phase, no zero-point energy; closed-shell steps only)

reaction energy, barrier in kJ/mol
N=C1CNOCC1=O | N=C1C[NH2+]OC=C1[O-] | 191 ± 2 | 230 ± 2
CC1(S)CBOC1 | CC1(S)C=[O+][BH2-]C1 | 150 ± 2 | 269 ± 2
N#CC(=O)[C@@]12C[C@@H]1NP2 | N#CC(=O)[C@@]12[CH-][C@@H]1[NH2+]P2 | 223 ± 3 | 282 ± 3
CC(=O)C1=CPCO1 | C/C([O-])=C1/C=PC[OH+]1 | 217 ± 2 | 250 ± 2
ClC#CC1=CCCO1 | ClC#C[C-]1CCC=[O+]1 | 174 ± 9 | 281 ± 2
O[C@@H]1CCN2[C@@H]1OCC[C@@H]2O | OC1[CH-]C[NH+]2C(O)CCOC12 | 297 ± 3 | 359 ± 3